Computed barriers and reaction energies (gas phase, electronic energies; reactants and products apart; machine-learned potential, ±0.8 kcal/mol)

reactant: C1N=C1C[SH:1].CON1C[C:2]1=[S:3]
product: CON1C[C:2]1([S:1]CC1=NC1)[SH:3]
bonds: broken S1-H4; formed S1-C2, H4-S3
barrier: 19.7 kcal/mol
reaction energy: -26.5 kcal/mol

reactant: CON1C(=[S:4])[CH2:3]1.SC[C:1]1=[N:2]C1
product: CON1C([S:4][C:1]2(CS)C[NH:2]2)=[CH:3]1
bonds: broken C3-H5; formed C1-S4, N2-H5
barrier: 32.1 kcal/mol
reaction energy: -9.8 kcal/mol

---

reactant: C(c1oo[nH]s[cH:4]1)=[CH2:3].C[SiH2][C:2]#[CH:1]
product: C[SiH2][C:2]1=[CH:1][CH2:3]C=C2OONS[CH:4]21
bonds: formed C1-C3, C2-C4
barrier: 24.3 kcal/mol
reaction energy: -50.7 kcal/mol

---

reactant: CSC(Cl)(Br)C1=C(C)[CH2:1][S:2]1
product: CSC(Cl)(Br)C(C(C)=[CH2:1])=[S:2]
bonds: broken C1-S2
barrier: 31.2 kcal/mol
reaction energy: +5.0 kcal/mol

reactant: CS[C:1](Cl)(C1=C([CH3:3])CS1)[Br:2]
product: CS/[C:1](Cl)=C1/SCC1=[CH2:3].[BrH:2]
bonds: broken C1-Br2, C3-H4; formed Br2-H4
barrier: 34.2 kcal/mol
reaction energy: +10.9 kcal/mol

reactant: CS[C:1](Br)(C1=C([CH3:3])CS1)[Cl:2]
product: CS/[C:1](Br)=C1/SCC1=[CH2:3].[ClH:2]
bonds: broken C1-Cl2, C3-H4; formed Cl2-H4
barrier: 40.3 kcal/mol
reaction energy: +8.6 kcal/mol

reactant: C[C:4]1=C([C:3](Cl)(Br)[S:2][CH3:1])SC1
product: C[CH:4]1CS/C1=[C:3](/Cl)Br.[CH2:1]=[S:2]
bonds: broken C1-H5, S2-C3; formed C4-H5
barrier: 44.6 kcal/mol
reaction energy: +22.8 kcal/mol